Calculated reaction energies (electronic energies, gas phase; products in contact; machine-learned potential, ±0.4 kcal/mol)

Reactant: C/C(CC(=O)O)=[O+]/C(C)(C)C
Product: C/C(CC(=O)O)=[O+]/CC(C)C
Reaction energy: 4.6 kcal/mol

Reactant: C/C(CC(=O)O)=[O+]/C(C)(C)C
Product: C.CC(C)=[O+]/C(C)=C/C(=O)O
Reaction energy: 22.2 kcal/mol